Calculated start, saddle point and product (electronic energies, gas phase; machine-learned potential, ±0.7 kcal/mol)

O=C(CBr)/C(Cl)=C(\F)CS → O/C(CBr)=C(/Cl)C1(F)CS1

Reactant (Å):
O -1.436 -0.027 -1.971
C -1.350 0.435 -0.857
C -2.118 1.681 -0.481
Br -0.861 3.100 -0.069
C -0.485 -0.196 0.183
Cl -0.963 0.004 1.832
C 0.633 -0.882 -0.099
F 1.017 -0.998 -1.370
C 1.576 -1.534 0.839
S 3.176 -0.670 0.896
H -2.705 1.997 -1.334
H -2.732 1.544 0.403
H 1.186 -1.514 1.850
H 1.728 -2.569 0.537
H 3.505 -0.905 -0.378

Transition state (Å), 36.0 kcal/mol above it:
O 0.313 0.261 -1.666
C -0.377 0.775 -0.738
C -0.756 2.216 -0.829
Br 0.774 3.301 -0.319
C -0.633 0.006 0.420
Cl -0.745 0.771 1.965
C -0.262 -1.333 0.349
F -0.748 -2.029 -0.668
C 0.743 -2.020 1.135
S 2.020 -1.482 -0.110
H -1.564 2.474 -0.156
H -0.987 2.472 -1.858
H 0.936 -1.566 2.098
H 0.641 -3.098 1.168
H 1.114 -0.584 -1.079

Product (Å), at 5.0 kcal/mol:
O 0.218 0.444 -1.950
C -0.253 0.843 -0.747
C -0.698 2.255 -0.760
Br 0.795 3.440 -0.343
C -0.287 0.038 0.328
Cl -0.854 0.618 1.853
C 0.171 -1.366 0.263
F -0.616 -2.117 -0.575
C 0.730 -2.094 1.407
S 1.948 -1.703 0.104
H -1.455 2.451 -0.013
H -1.036 2.535 -1.751
H 0.859 -1.559 2.336
H 0.459 -3.137 1.477
H 0.489 -0.481 -1.917

Bond lengths, start to saddle to product (Å; atoms in order): S10-H15 1.34, 1.60, 2.78; O1-H15 5.27, 1.30, 0.96; C7-S10 2.74, 2.33, 1.81


CCC1=NCC(=O)C(C)S1 → C=CC(=O)CNC(=S)CC

Reactant (Å):
C 1.060 -1.336 2.188
C 0.143 -2.012 1.172
C -0.289 -1.054 0.098
N -1.419 -0.482 0.162
C -1.904 0.367 -0.908
C -0.930 0.992 -1.892
O -1.332 1.544 -2.891
C 0.536 0.935 -1.545
C 0.871 1.880 -0.397
S 0.940 -0.794 -1.165
H 1.953 -0.945 1.704
H 0.541 -0.511 2.673
H 1.368 -2.044 2.954
H 0.659 -2.855 0.708
H -0.758 -2.387 1.656
H -2.616 -0.212 -1.499
H -2.479 1.183 -0.467
H 1.102 1.188 -2.440
H 0.645 2.906 -0.687
H 1.926 1.808 -0.148
H 0.290 1.635 0.491

Transition state (Å), 60.7 kcal/mol above it:
C 1.198 -1.134 1.964
C 0.222 -1.944 1.112
C -0.267 -1.148 -0.065
N -1.144 -0.169 0.192
C -1.733 0.461 -0.998
C -0.752 1.089 -2.009
O -1.109 1.445 -3.107
C 0.600 1.273 -1.423
C 0.577 1.737 -0.106
S 0.529 -1.195 -1.539
H 2.057 -0.819 1.371
H 0.716 -0.249 2.377
H 1.561 -1.736 2.795
H 0.708 -2.846 0.748
H -0.643 -2.231 1.710
H -2.310 -0.280 -1.548
H -2.413 1.243 -0.659
H 1.480 1.220 -2.044
H -0.226 2.433 0.131
H 1.504 1.906 0.425
H -0.246 0.751 0.441

Product (Å), at 11.6 kcal/mol:
C 1.598 -1.394 1.610
C 0.222 -1.903 1.188
C -0.226 -1.255 -0.097
N -1.172 -0.314 0.045
C -1.719 0.429 -1.067
C -0.718 1.246 -1.886
O -0.974 1.469 -3.048
C 0.483 1.844 -1.256
C 0.556 2.227 0.020
S 0.441 -1.617 -1.560
H 2.335 -1.642 0.850
H 1.591 -0.311 1.736
H 1.897 -1.847 2.553
H 0.258 -2.978 1.026
H -0.509 -1.710 1.978
H -2.198 -0.243 -1.780
H -2.472 1.113 -0.673
H 1.288 2.047 -1.948
H -0.255 2.062 0.716
H 1.430 2.737 0.397
H -1.549 -0.154 0.963

Changing bonds at start, saddle and product (Å; atoms numbered as listed): C8-S10 1.82, 2.47, 3.48; C9-H21 1.09, 1.40, 3.32; N4-H21 2.74, 1.31, 1.00


CCC[C@@H](Cl)[C@@H](C)F → CC/C=C/C(C)F.Cl (loss of hydrogen chloride)

Reactant (Å):
C 1.756 -2.629 0.432
C 1.380 -1.371 -0.338
C 0.185 -0.668 0.287
C -0.207 0.623 -0.408
Cl -0.769 0.279 -2.078
C -1.260 1.400 0.362
C -1.736 2.667 -0.298
F -2.356 0.576 0.596
H 2.605 -3.137 -0.024
H 2.021 -2.393 1.462
H 0.920 -3.330 0.456
H 2.231 -0.686 -0.364
H 1.150 -1.623 -1.373
H 0.418 -0.417 1.328
H -0.679 -1.332 0.308
H 0.662 1.272 -0.525
H -0.826 1.620 1.342
H -2.425 3.190 0.361
H -2.241 2.437 -1.233
H -0.888 3.319 -0.507

Transition state (Å), 57.0 kcal/mol above it:
C 1.506 -2.701 0.260
C 1.640 -1.194 0.091
C 0.361 -0.477 0.462
C 0.043 0.761 -0.106
Cl -1.293 -0.425 -2.042
C -0.924 1.720 0.478
C -1.914 2.355 -0.466
F -1.585 1.144 1.544
H 2.438 -3.204 0.010
H 1.251 -2.956 1.288
H 0.724 -3.089 -0.391
H 2.454 -0.818 0.714
H 1.886 -0.956 -0.945
H -0.081 -0.682 1.430
H -0.465 -0.817 -0.366
H 0.593 1.119 -0.967
H -0.260 2.496 0.893
H -2.456 3.137 0.061
H -2.592 1.596 -0.842
H -1.386 2.789 -1.314

Product (Å), at 15.2 kcal/mol:
C 1.277 -2.587 0.066
C 1.724 -1.131 0.166
C 0.643 -0.233 0.682
C 0.272 0.915 0.113
Cl -1.392 -1.108 -2.345
C -0.774 1.839 0.657
C -1.896 2.117 -0.318
F -1.322 1.296 1.814
H 2.100 -3.225 -0.253
H 0.927 -2.950 1.033
H 0.465 -2.703 -0.650
H 2.577 -1.070 0.846
H 2.070 -0.772 -0.806
H 0.148 -0.537 1.597
H -0.828 -0.644 -1.288
H 0.760 1.254 -0.796
H -0.299 2.778 0.956
H -2.599 2.826 0.114
H -2.420 1.195 -0.559
H -1.494 2.537 -1.240

Bond lengths, start to saddle to product (Å; atoms in order): C3-H15 1.09, 1.22, 2.49; C4-Cl5 1.80, 2.63, 3.59; Cl5-H15 2.88, 1.91, 1.29